Retro-[3+2] cycloaddition, calculated barrier and reaction energy (electronic energies, gas phase; products apart; closed-shell steps only)

(barrier, reaction energy; kJ/mol)
CS[C@@H](C)[C@@H]1N=NSN1C → C/N=C/C(C)SC.N#[N+][S-]: 121 ± 3, -33 ± 3
COC1NOC(C)(C)O1 → CC(C)=O.CO/C=[NH+]/[O-]: 128 ± 3, 135 ± 3
OP1COCO1 → C=O.C=[P+]([O-])O: 216 ± 2, 112 ± 2
O/C=C1/CCCS1 → C=C.C=C([S-])C=[OH+]: 325 ± 9, 328 ± 9